Loss of methanethiol: 8 computed examples (gas phase, no zero-point energy; products apart; closed-shell steps only; ±2 kJ/mol)

(barrier, reaction energy; kJ/mol)
- C/N=C(/CC(C)F)SC → CN=C=CC(C)F.CS: 255, 145
- CCNCSC → C=NCC.CS: 191, 82
- CCNCSC → CS.[CH2-]/[NH+]=C/C: 237, 219
- CS[C@H]1N[C@@]1(O)S → CS.N=CC(O)=S: 155, -41
- COC(C)(F)SC → C=C(F)OC.CS: 276, 110
- CS[C@H]1CC(=S)N=C[C@@H]1C → CC1=CCC(=S)N=C1.CS: 238, 85
- CSCCC(=O)P(C)SC → C=CC(=O)P(C)SC.CS: 266, 102
- CS[C@]12C=NP[C@H]1C2 → C1=C2CC2P=N1.CS: 311, 211